Calculated relative energies of isomers, kcal/mol (electronic energies, gas phase; best shapes found; from a machine-learned potential, ±0.6 kcal/mol)

C=C(C)C(C)(C=O)CCN < C=C(C)O/C=C(/C)CCN < C/C(=C\CN)C1OC1(C)C
0, 10, 13

CCC(C)(CC)C(=P)Cl < CCC(C)CCC(=P)Cl < CC[C@@]1(C)CC[C@]1(P)Cl
0, 1, 3

C/C(=C/S)CSC=O < CC1(C=S)CSCO1 < C/C(C=S)=C/SCO < C=C(C=S)CSCO < CC(=C=S)CSCO
0, 7, 11, 13, 18

C=CC(=S)CC < C=C/C(S)=C/C < CCC1=CCS1 < C=C=C(S)CC < CC[C@@]12C[C@@H]1S2
0, 2, 3, 17, 25

C=C(C#COC)CC < CCC(C)=C=C1CO1 < COC#CC1(C)CC1
0, 4, 8

COCSNC=O < NCOCOC=S < C1NSCOCO1 < C=NSCOCO
0, 7, 9, 16

CC/C(=C\Cl)SC ≈ CC/C=C(\Cl)SC < CC/C=[C-]\[S+](C)Cl
0, 0, 40

[O-]/C=C\c1cccs1 < O/[C-]=C\c1cccs1 < [S-]/C=C\C=C1/C=CO1 < S=CC1C=[C-]C=CO1
0, 45, 50, 74

CC1(C)CSN=C1C=C=S < CC1(C)CSNC1=C=C=S < CC1(C)CSN2C(=C=S)C21 < C=C(C)CSNC#CC=S
0, 12, 35, 45

C[C@](F)(P)[C@](C)(N)Cl < C[C@](N)(P)[C@](C)(F)Cl < CC(C)(N)C(F)(P)Cl
0, 1, 3